Computed reactions, easiest found (electronic energies, gas phase; reactants and products apart; closed-shell steps only)

reaction, reaction energy, barrier (kcal/mol)
CCC#CCO>>C=C=C(O)CC,-3.1 ± 0.2,69.8 ± 0.2
CCC#CCO>>C=C=C=CC.O,17.8 ± 0.3,73.7 ± 0.2
CCC#CCO>>CC/C=C1\CO1,7.0 ± 0.2,79.0 ± 0.2
CCC#CCO>>C#CCC.C=O,19.6 ± 0.2,88.4 ± 0.3
CCC#CCO>>CCC#CC=O.[H][H],24.9 ± 0.2,96.0 ± 0.3
C/C(P)=C/N.C1=C(C2=CN2)C1>>C[C@@]1(P)[C@@H]2CC2=C2N[C@@H]2[C@@H]1N,-54.6 ± 0.8,19.1 ± 0.8
CC1=C(N)CN1C>>C=C(N)/C(C)=N/C,-22.7 ± 0.5,29.5 ± 0.5
CC1=C(N)CN1C>>C=C(N)/C(C)=N\C,-17.5 ± 0.5,38.7 ± 0.5
CC1=C(N)CN1C>>C=C1C(=N)CN1C.[H][H],25.8 ± 0.5,65.7 ± 0.5
CC1=C(N)CN1C>>C=C1[C-](N)C[NH+]1C,47.0 ± 0.5,74.6 ± 0.5
CC1=C(N)CN1C>>CC(=C=N)N(C)C,2.5 ± 0.5,92.9 ± 0.5
CC[C@@]1(C)S[C@@H]1Cl>>CCC(C)(Cl)C=S,1.2 ± 0.5,43.5 ± 0.5
CC[C@@]1(C)S[C@@H]1Cl>>C=C(CC)C(S)Cl,6.5 ± 0.5,54.8 ± 0.5
CC[C@@]1(C)S[C@@H]1Cl>>CC/C(C)=C(\S)Cl,2.8 ± 0.5,55.5 ± 2.1
CC[C@@]1(C)S[C@@H]1Cl>>C/C=C(/C)C(S)Cl,4.8 ± 0.5,58.0 ± 0.5
CC[C@@]1(C)S[C@@H]1Cl>>CCC(Cl)C(C)=S,-1.3 ± 0.5,64.1 ± 0.5
C=CC1(C)NCC1=S>>C=C[C@@]12NC[C@]1(C)S2,-1.9 ± 0.6,44.1 ± 0.6
C=CC1(C)NCC1=S>>C=CC1(C)[C]SCN1,20.6 ± 0.6,53.7 ± 2.1
C=CC1(C)NCC1=S>>C=CC(C)(C=S)N=C,0.9 ± 0.6,65.2 ± 0.6
C/C=C1\SC1F.OCOCSS>>CC[C@@]1(SSCOCO)S[C@H]1F,-32.0 ± 0.8,42.7 ± 2.2
C/C=C1\SC1F.OCOCSS>>C[C@@H](OCOCSS)[C@H]1S[C@@H]1F,-22.6 ± 0.8,53.2 ± 0.8
ClCOc1cnn[nH]1.O=C1SNC1=S>>O=C1SN=C1SC1(OCCl)CN=NN1,8.9 ± 1.0,28.4 ± 1.0
ClCOc1cnn[nH]1.O=C1SNC1=S>>NSC(=O)C(=S)n1nncc1OCCl,-15.1 ± 1.0,32.6 ± 1.0
ClCOc1cnn[nH]1.O=C1SNC1=S>>S=C1NS[C@@]12O[C@@]1(OCCl)C=NN2N1,32.2 ± 1.0,38.4 ± 1.0
ClCOc1cnn[nH]1.O=C1SNC1=S>>O[C@@]1([C@@H]2N=NN=C2OCCl)SNC1=S,5.1 ± 1.0,45.4 ± 1.0
ClCOc1cnn[nH]1.O=C1SNC1=S>>O=C1SN[C@@H]1S[C@H]1N=NN=C1OCCl,2.3 ± 1.0,45.9 ± 1.0
CCC1(C)C=N1.ON1CCOC1>>CC[C@@](C)(C=N)[C@H]1CN(O)CO1,-46.9 ± 0.8,51.9 ± 2.2
C/C=C1\O[C@@](C)(OC)C[C@H]1C>>CC(=O)CC(C)C(=O)C(C)C,-18.8 ± 0.4,83.6 ± 0.4
C/C=C1\O[C@@](C)(OC)C[C@H]1C>>[CH2-]/[O+]=C(/C)CC(C)C(=O)CC,54.1 ± 0.5,88.5 ± 0.5
C/C=C1\O[C@@](C)(OC)C[C@H]1C>>C.C/C=C1\OC(OC)=CC1C,23.7 ± 0.5,110.3 ± 0.5
C/C=C1\O[C@@](C)(OC)C[C@H]1C>>C=C(OC)O/C(=C\C)C(C)C,22.8 ± 0.4,114.1 ± 0.5
C/C=C1\O[C@@](C)(OC)C[C@H]1C>>C/C=C1/CCCC(C)(OC)O1,0.1 ± 0.4,146.9 ± 0.5
CCC/C(C#N)=C(\C)SCS>>C=S.CCCC(C#N)C(C)=S,25.1 ± 0.8,37.6 ± 0.8
CCC/C(C#N)=C(\C)SCS>>C=S.CCC/C(C#N)=C(\C)S,22.9 ± 0.8,46.2 ± 0.8
CO[C@@]1(F)C[C@@H](O)SC(Br)=N1>>COC(F)(CC=O)NC(=S)Br,8.6 ± 0.8,41.5 ± 0.8
CO[C@@]1(F)C[C@@H](O)SC(Br)=N1>>COC1=CC(O)SC(Br)=N1.F,19.9 ± 0.8,50.8 ± 0.8
CO[C@@]1(F)C[C@@H](O)SC(Br)=N1>>COC1=N[C@](F)(Br)S[C@H](O)C1,6.9 ± 0.8,52.5 ± 0.8
CO[C@@]1(F)C[C@@H](O)SC(Br)=N1>>COC(F)(CC=O)/N=C(\S)Br,17.1 ± 0.8,54.5 ± 0.8
CO[C@@]1(F)C[C@@H](O)SC(Br)=N1>>C=CO.CO/C(F)=N\C(=S)Br,42.5 ± 0.8,58.3 ± 0.8
CO[C@@]1(F)C[C@@H](O)SC(Br)=N1>>C=CO.CO/C(F)=N/C(=S)Br,39.0 ± 0.8,59.3 ± 0.8
CO[C@@]1(F)C[C@@H](O)SC(Br)=N1>>COC(F)(/C=C/O)/N=C(\S)Br,25.6 ± 0.8,60.5 ± 0.8
CO[C@@]1(F)C[C@@H](O)SC(Br)=N1>>C=O.O[C@@H]1CC(F)=N[C@@H](Br)S1,24.7 ± 0.8,60.8 ± 0.8
CO[C@@]1(F)C[C@@H](O)SC(Br)=N1>>CF.O=C1CC(O)SC(Br)=N1,13.6 ± 0.8,82.8 ± 0.8
CC1=C(C=O)C(=O)CO1>>C=C1OCC(=O)/C1=C/O,16.5 ± 0.4,33.1 ± 0.4
CC1=C(C=O)C(=O)CO1>>CC12OC=C1C(=O)CO2,49.1 ± 0.4,50.9 ± 0.4
CC1=C(C=O)C(=O)CO1>>CC(=O)/C(C=O)=C1\CO1,39.6 ± 0.4,54.3 ± 0.4
CC1=C(C=O)C(=O)CO1>>CC(=O)C1(C=O)CC1=O,32.1 ± 0.4,74.5 ± 0.5
CC1=C(C=O)C(=O)CO1>>CC1OCC(=O)C1=C=O,12.5 ± 0.4,77.2 ± 0.4
CC1=C(C=O)C(=O)CO1>>Cc1occ(O)c1C=O,8.1 ± 0.4,77.2 ± 0.4